Easiest reactions found, calculated (gas phase, no zero-point energy; reactants and products apart)

N/N=N/C(Br)=C1\CN1

| product | barrier (kcal/mol) | reaction energy (kcal/mol) |
|---|---|---|
| NN1N=C(Br)C12CN2 | 27.3 ± 0.6 | 5.1 ± 0.6 |
| N=C1CN(N)N=C1Br | 29.6 ± 0.6 | -36.5 ± 0.6 |
| N=NN/C(Br)=C1\CN1 | 40.9 ± 0.6 | 2.4 ± 0.6 |
| NN/N=C(/Br)C1=CN1 | 59.0 ± 0.6 | 36.5 ± 0.6 |
| N/N=N/[C@@]1(Br)[C@H]2CN21 | 62.7 ± 0.6 | 5.6 ± 0.6 |

CSC1=C=C(O)OC2=N[SiH]12

| product | barrier (kcal/mol) | reaction energy (kcal/mol) |
|---|---|---|
| CSC1=CC(=O)OC2=N[SiH]12 | 19.4 ± 0.7 | -45.3 ± 0.7 |
| CS/C(C#CO)=[SiH]/N=C=O | 21.9 ± 0.8 | -48.6 ± 0.7 |

CC1(N)CC=N1.O=C1CC2=C1S2

| product | barrier (kcal/mol) | reaction energy (kcal/mol) |
|---|---|---|
| C[C@@]1(N)C[C@@H]([C@]23C(=O)[C@H]2C3=S)N1 | 25.4 ± 0.9 | -75.0 ± 0.8 |
| C[C@@]1(N[C@]2(O)CC3=C2S3)CC=N1 | 25.7 ± 0.8 | -15.6 ± 0.8 |

CC(O)OC1=CC1

| product | barrier (kcal/mol) | reaction energy (kcal/mol) |
|---|---|---|
| CC=O.O=C1CC1 | 30.3 ± 0.3 | -8.8 ± 0.3 |
| C=CO.O=C1CC1 | 47.5 ± 0.3 | 0.5 ± 0.3 |
| CC=O.OC1=CC1 | 48.9 ± 0.3 | 13.5 ± 0.3 |
| C/C(O)=[O+]/[C-]1CC1 | 65.1 ± 0.4 | 34.0 ± 0.3 |
| C=COC1=CC1.O | 74.6 ± 0.3 | 22.5 ± 0.3 |

C=C1N[C@@H]2N[C@](Br)(O1)C2=O

| product | barrier (kcal/mol) | reaction energy (kcal/mol) |
|---|---|---|
| CC(=O)NC1N=C(Br)C1=O | 29.1 ± 0.7 | -28.2 ± 0.7 |
| CC(=N)OC1(Br)N=CC1=O | 43.2 ± 0.7 | -7.7 ± 0.7 |
| C=C1N=CC(=O)C(N)(Br)O1 | 56.0 ± 0.7 | -28.0 ± 0.7 |
| CC1=N[C@@H]2N[C@](Br)(O1)C2=O | 59.6 ± 0.7 | -14.1 ± 0.7 |

CSC=C=S.NC#C/N=C/O

| product | barrier (kcal/mol) | reaction energy (kcal/mol) |
|---|---|---|
| CSC(C=S)C(=C=N)/N=C/O | 30.8 ± 0.9 | -38.4 ± 0.8 |